Calculated reactions, lowest barriers found (gas phase, no zero-point energy; reactants and products apart; closed-shell steps only; from a machine-learned potential)

product, barrier, reaction energy (eV)

From CC1=COOC1=N.N#CC(=C=O)N1NS1
CC1=COO/C1=[NH+]\C([O-])=C(/C#N)N1NS1	0.35 ± 0.05	-0.32 ± 0.05

From CC(=S)C(O)C(O)O
C[C@@]1(S)O[C@@H](O)[C@@H]1O	1.94 ± 0.03	+0.54 ± 0.03
CC(=S)C(O)C=O.O	2.07 ± 0.02	+0.56 ± 0.02
C[C@@H](S)[C@H](O)C(=O)O	2.13 ± 0.03	-0.90 ± 0.02
CC(O)=S.O/C=C\O	2.61 ± 0.02	+0.80 ± 0.02
C=C(S)C(O)C(O)O	3.00 ± 0.02	+0.31 ± 0.02
CC=S.O=CC(O)O	4.22 ± 0.02	+1.07 ± 0.02

From C=NC1(C)COCO1
C/N=C(/C)COC=O	1.87 ± 0.03	-0.51 ± 0.02
C=NC(=C)COCO	3.19 ± 0.02	+0.62 ± 0.02
C#N.CC1COCO1	3.35 ± 0.09	+0.38 ± 0.03
CC(=O)N1CCOC1	3.49 ± 0.02	-0.97 ± 0.02

From C/C(F)=C1\CCCCN1
C=CCCC(=N)C(C)F	3.03 ± 0.03	+0.55 ± 0.03
C=N/C(CCC)=C(/C)F	5.01 ± 0.03	+0.85 ± 0.03

From CC(=N)C1C=CCS1
C/C(N)=C/C=C\C=S	2.00 ± 0.03	+0.40 ± 0.03
C/C(N)=C1/C=CCS1	2.63 ± 0.02	-0.10 ± 0.02
C=C/C=C(\S)C(C)=N	2.75 ± 0.02	+0.54 ± 0.02
C1=CSCC1.C=C=N	3.31 ± 0.02	+1.46 ± 0.02
C=C1N[C@@H]2CCS[C@H]12	3.66 ± 0.09	+0.48 ± 0.02

From CC1=COCC1CS
C[C@@H]1[C@@H]2CO[C@H]1SC2	2.02 ± 0.03	-0.51 ± 0.02
C=S.CC1=CCOC1	2.03 ± 0.02	+1.34 ± 0.02
C[C@@]1(C=O)C[C@@H]1CS	2.48 ± 0.02	+0.21 ± 0.02
C/C(C=O)=C(/C)CS	3.04 ± 0.02	-0.12 ± 0.03
CC1=C[OH+]C[C-]1CS	3.58 ± 0.02	+3.19 ± 0.02

From CC(C)=C(NO)C(O)CO
C=C(C)C(=N)C(O)CO.O	1.93 ± 0.09	-1.34 ± 0.03
CC(C)/C(=[NH+]/[O-])C(O)CO	2.00 ± 0.03	-0.34 ± 0.03
C=C(O)C(NO)=C(C)C.O	3.38 ± 0.03	+0.36 ± 0.03

From C[C@@H]1CC[C@H]1ON
CC(C=O)CCN	2.50 ± 0.09	-2.09 ± 0.02